Easiest reactions found, calculated (electronic energies, gas phase; reactants and products apart)

Reactions of CC/N=C(\F)CCSN

| product | reaction energy (kcal/mol) | barrier (kcal/mol) | kind |
|---|---|---|---|
| CC/N=C1/CCSN1.F | 4.5 ± 0.6 | 38.9 ± 0.6 | loss of hydrogen fluoride |
| CC/N=C(\F)CC=S.N | 12.5 ± 0.6 | 59.4 ± 0.6 | loss of ammonia |
| CCN/C(F)=C/CSN | 9.0 ± 0.6 | 71.7 ± 0.6 | [1,3] hydrogen shift |
| C=C/C(F)=N/CC.NS | 25.0 ± 0.6 | 74.8 ± 0.6 |  |
| C=C.N=C(F)CCSN | 21.8 ± 0.6 | 78.5 ± 0.7 | loss of ethylene |

Reactions of C=C(Cl)C(C)Cl.N#CC1(O)NO1

| product | reaction energy (kcal/mol) | barrier (kcal/mol) | kind |
|---|---|---|---|
| C/C(Cl)=C(\Cl)CC(=N)C1(O)NO1 | -20.1 ± 0.8 | 31.8 ± 0.8 | addition |
| C[C@H](Cl)[C@@]1(Cl)CO[C@@](O)(C#N)N1 | -74.1 ± 0.9 | 40.7 ± 2.2 |  |
| C/C(Cl)=C(\Cl)C/N=C/C1(O)NO1 | -11.9 ± 0.8 | 43.8 ± 0.8 | addition |
| C[C@H](Cl)[C@](C)(Cl)N1O[C@@]1(O)C#N | -21.3 ± 0.8 | 50.0 ± 0.8 | addition |
| C[C@H](Cl)[C@@H](Cl)CO[C@]1(C#N)NO1 | -12.6 ± 0.8 | 65.3 ± 0.8 | addition |